Calculated start, saddle point and product (gas phase, electronic energies; from a machine-learned potential, ±0.02 eV)

CN1NC(Br)O1 → Br.CN1N=CO1 (loss of hydrogen bromide)

11
reactant, positions in Å
C -1.19 0.78 0.93
N -0.57 -0.36 0.29
N -0.10 0.03 -1.06
C 1.23 -0.33 -0.62
Br 1.83 -2.11 -1.28
O 0.85 -0.34 0.72
H -0.62 1.70 0.78
H -2.19 0.88 0.50
H -1.28 0.55 1.99
H -0.47 -0.64 -1.72
H 2.06 0.33 -0.85

11
transition state, 0.88 eV above the reactant
C -1.27 0.84 0.95
N -0.51 -0.30 0.46
N 0.02 -0.06 -0.87
C 1.24 -0.10 -0.35
Br 1.52 -2.21 -2.22
O 0.90 -0.12 0.92
H -0.79 1.79 0.72
H -2.24 0.78 0.46
H -1.40 0.71 2.02
H -0.15 -0.75 -1.64
H 2.23 -0.09 -0.76

11
product, -0.02 eV relative to the reactant
C -1.25 0.75 0.80
N -0.26 -0.32 0.87
N 0.47 -0.45 -0.36
C 1.50 -0.03 0.27
Br -0.05 -1.57 -3.54
O 0.98 0.25 1.48
H -0.83 1.65 0.34
H -2.06 0.37 0.19
H -1.60 0.95 1.80
H 0.11 -1.14 -2.18
H 2.55 0.05 0.02

Changing bonds at start, saddle and product (Å; atoms numbered as listed): N3–H10 1.01, 1.04, 1.98; C4–Br5 1.99, 2.83, 4.40; Br5–H10 2.76, 2.29, 1.43


NC[C@@]1(Br)O[C@]1(F)Cl → NCC(Cl)(Br)C(=O)F

12
reactant, positions in Å
N -1.07 -0.23 1.70
C 0.18 -0.06 1.00
C 0.09 -0.20 -0.50
Br -0.36 -1.97 -1.07
O -0.63 0.86 -1.18
C 0.72 0.72 -1.44
F 1.48 1.72 -0.96
Cl 1.20 0.32 -3.04
H -1.75 0.45 1.38
H -1.46 -1.15 1.52
H 0.91 -0.78 1.37
H 0.57 0.94 1.21

12
transition state, 1.52 eV above the reactant
N -0.60 0.38 1.51
C 0.64 -0.22 1.00
C 0.20 -0.63 -0.34
Br -0.34 -2.35 -0.60
O -1.37 0.43 -1.56
C -0.15 0.38 -1.41
F 0.48 1.58 -1.01
Cl 0.93 -0.15 -2.88
H -0.89 1.17 0.95
H -1.36 -0.29 1.53
H 0.95 -1.05 1.62
H 1.41 0.55 0.95

12
product, -1.24 eV relative to the reactant
N -0.25 0.13 1.67
C 0.75 -0.15 0.66
C 0.19 -0.48 -0.73
Br -0.81 -2.13 -0.66
O -1.81 0.55 -1.70
C -0.72 0.62 -1.26
F -0.09 1.80 -1.13
Cl 1.54 -0.64 -1.88
H -0.75 0.98 1.50
H -0.91 -0.63 1.76
H 1.37 -0.99 0.96
H 1.39 0.72 0.55

Bond lengths, start to saddle to product (Å; atoms in order): C3–O5 1.45, 2.25, 2.45; C6–Cl8 1.73, 1.90, 2.66; C3–Cl8 2.83, 2.68, 1.78


C#CCCC(O)C(O)O → C#CCCC(O)C=O.O (loss of water)

19
reactant, positions in Å
C 1.26 1.29 0.60
O 0.91 2.58 1.00
C 0.05 0.53 0.07
O -0.50 1.28 -1.01
C 0.39 -0.89 -0.33
O 2.19 1.33 -0.47
C -0.85 -1.67 -0.78
C -1.83 -1.83 0.29
C -2.61 -1.93 1.20
H 1.68 0.80 1.47
H 0.28 2.91 0.34
H -0.71 0.53 0.84
H 0.20 1.37 -1.66
H 0.86 -1.40 0.51
H 1.12 -0.87 -1.14
H 2.86 1.97 -0.23
H -1.32 -1.16 -1.62
H -0.55 -2.66 -1.14
H -3.32 -2.03 1.99

19
transition state, 1.95 eV above the reactant
C 1.44 1.09 0.52
O 1.12 2.65 0.81
C 0.14 0.47 0.03
O -0.31 1.22 -1.08
C 0.38 -0.99 -0.33
O 2.35 1.34 -0.41
C -0.90 -1.69 -0.78
C -1.88 -1.79 0.30
C -2.67 -1.85 1.22
H 1.78 0.73 1.49
H 0.31 2.83 0.30
H -0.63 0.54 0.80
H 0.47 1.31 -1.65
H 0.80 -1.51 0.54
H 1.13 -1.03 -1.12
H 1.95 2.56 0.02
H -1.34 -1.14 -1.61
H -0.66 -2.69 -1.13
H -3.37 -1.91 2.01

19
product, 0.29 eV relative to the reactant
C 2.23 0.28 0.21
O -0.62 2.88 0.68
C 0.77 0.14 -0.10
O 0.43 0.97 -1.19
C 0.44 -1.32 -0.40
O 2.96 0.96 -0.49
C -1.05 -1.53 -0.66
C -1.86 -1.24 0.53
C -2.48 -0.98 1.52
H 2.62 -0.27 1.07
H -0.41 2.44 -0.15
H 0.20 0.45 0.79
H 1.27 1.32 -1.51
H 0.75 -1.94 0.44
H 1.00 -1.64 -1.28
H -0.50 3.81 0.51
H -1.37 -0.88 -1.48
H -1.23 -2.56 -0.97
H -3.05 -0.76 2.39

Bond lengths, start to saddle to product (Å; atoms in order): C1–O2 1.39, 1.62, 3.89; O6–H16 0.96, 1.36, 4.59; O2–H16 2.39, 1.15, 0.96